Calculated barriers (electronic energies, gas phase; relative to separate molecules; ±0.6 kcal/mol)

Start: CC#CCC(N)(O)O
→ CC#CCC(=O)O.N: Ea = 36.1 kcal/mol  (loss of ammonia)
→ CC#CCC(N)=O.O: Ea = 36.4 kcal/mol  (loss of water)
→ C=C=CC.NC(=O)O: Ea = 45.6 kcal/mol
→ CC#CCC(=N)O.O: Ea = 50.8 kcal/mol  (loss of water)
→ C=C=CC.N=C(O)O: Ea = 56.7 kcal/mol

* * *

Start: C#CC1(C)CC1.OC1=COCP1
→ C=C(C1OCP=C1O)C1(C)CC1: Ea = 23.4 kcal/mol  (addition)
→ CC1(/C=C/C2OCP=C2O)CC1: Ea = 27.6 kcal/mol  (addition)